Calculated reactions, lowest barriers found (gas phase, no zero-point energy; relative to separate molecules; products apart, ions in contact; closed-shell steps only)

# C[C@H]1N[C@@](C)(O)NO1
  C/C(O)=[NH+]/[O-].CC=N   ΔE +23.4 ± 0.6 kcal/mol, Ea = 36.7 ± 0.6 kcal/mol  (retro-[3+2] cycloaddition)
  CC(=O)NC(C)ON   ΔE -7.0 ± 0.6 kcal/mol, Ea = 38.3 ± 0.6 kcal/mol
  C/C(O)=N/OC(C)N   ΔE -7.2 ± 0.6 kcal/mol, Ea = 64.0 ± 0.6 kcal/mol

# OC1=C(CCl)CCCN1
  C=C1CCCNC1=O.Cl   ΔE -3.3 ± 0.6 kcal/mol, Ea = 6.7 ± 0.6 kcal/mol  (loss of hydrogen chloride)
  [O-]C1=C(CCl)CCC[NH2+]1   ΔE +18.4 ± 0.6 kcal/mol, Ea = 39.2 ± 0.6 kcal/mol  ([1,3] hydrogen shift)
  ClCC1=C=NCCC1.O   ΔE +53.7 ± 0.7 kcal/mol, Ea = 67.6 ± 0.6 kcal/mol  (loss of water)
  OC1=NCCCC1CCl   ΔE -9.5 ± 0.6 kcal/mol, Ea = 75.9 ± 0.6 kcal/mol
  C=CC/C(CCl)=C(\N)O   ΔE +14.8 ± 0.6 kcal/mol, Ea = 83.3 ± 0.6 kcal/mol

# O=C1OC1(F)S.ONC#CCl
  O=C(O)C(F)=S.ONC#CCl   ΔE -29.3 ± 0.8 kcal/mol, Ea = 8.7 ± 0.8 kcal/mol
  O=C(O)C(F)(S)C(Cl)=C=NO   ΔE -67.3 ± 0.8 kcal/mol, Ea = 10.6 ± 0.8 kcal/mol

# CN[C@](C)(O)[C@@H](O)C#CBr
  CC(=O)C(O)C#CBr.CN   ΔE +14.8 ± 0.7 kcal/mol, Ea = 37.7 ± 0.7 kcal/mol  (loss of methylamine)
  C/N=C(/C)C(O)C#CBr.O   ΔE +17.1 ± 0.7 kcal/mol, Ea = 57.5 ± 0.7 kcal/mol  (loss of water)

# N[C@]1(F)CC=C[C@@H]2C[C@@]21N=O
  F.N=C1CC=C[C@@H]2C[C@]12N=O   ΔE +17.1 ± 0.8 kcal/mol, Ea = 43.4 ± 0.8 kcal/mol  (loss of hydrogen fluoride)
  N[C@]1(F)C[C@@H]2C=CCC1=NO2   ΔE +10.8 ± 0.8 kcal/mol, Ea = 45.5 ± 2.1 kcal/mol  ([3,3] sigmatropic shift)
  C[C@@]1(N=O)C=CC=C[C@]1(N)F   ΔE -4.5 ± 0.8 kcal/mol, Ea = 55.0 ± 0.8 kcal/mol

# CS/C=C\C(=O)O
  CSC1C=C(O)O1   ΔE +40.2 ± 0.5 kcal/mol, Ea = 56.2 ± 0.5 kcal/mol  (ring closure (ring of 4))
  C=CSC.O=C=O   ΔE -4.3 ± 0.5 kcal/mol, Ea = 64.8 ± 0.5 kcal/mol  (loss of carbon dioxide)
  OC(O)=CC1CS1   ΔE +18.3 ± 0.5 kcal/mol, Ea = 68.9 ± 2.1 kcal/mol
  CO/C(O)=C\C=S   ΔE +27.3 ± 0.5 kcal/mol, Ea = 70.7 ± 0.5 kcal/mol  ([1,5] shift of a group)
  CSC=C=C(O)O   ΔE +43.7 ± 0.5 kcal/mol, Ea = 74.9 ± 0.5 kcal/mol  ([1,3] hydrogen shift)
  C=CC(=O)O.C=S   ΔE +28.0 ± 0.5 kcal/mol, Ea = 78.4 ± 2.1 kcal/mol
  CSC=C=C=O.O   ΔE +44.0 ± 0.5 kcal/mol, Ea = 80.8 ± 0.5 kcal/mol  (loss of water)

# CB1NCCC1(N)Cl
  CB1NCCC1=[NH2+].[Cl-]   ΔE +8.6 ± 0.6 kcal/mol, Ea = 19.7 ± 0.6 kcal/mol  (dissociation)
  CB1NCC=C1N.Cl   ΔE +16.0 ± 0.6 kcal/mol, Ea = 23.7 ± 0.6 kcal/mol  (loss of hydrogen chloride)
  C[BH-]1[NH+]=CCC1(N)Cl   ΔE +31.1 ± 0.6 kcal/mol, Ea = 70.6 ± 0.6 kcal/mol  (hydrogen shift)
  C=CC(N)(Cl)B(C)N   ΔE +11.8 ± 0.6 kcal/mol, Ea = 102.0 ± 0.6 kcal/mol

# C=C(C)CS(=O)(=O)O
  C=C(C)C=S(=O)=O.O   ΔE +38.9 ± 0.6 kcal/mol, Ea = 68.4 ± 0.6 kcal/mol  (loss of water)
  C=C(C)C=S(=O)(O)O   ΔE +46.8 ± 0.6 kcal/mol, Ea = 69.7 ± 0.6 kcal/mol  ([1,3] hydrogen shift)
  C=C(C)C.O=S(=O)=O   ΔE +25.2 ± 0.6 kcal/mol, Ea = 72.0 ± 0.6 kcal/mol
  CC(C)=CS(=O)(=O)O   ΔE +0.6 ± 0.6 kcal/mol, Ea = 80.6 ± 0.6 kcal/mol  ([1,3] hydrogen shift)
  C=C1CS(=O)(O)(O)C1   ΔE +59.0 ± 0.6 kcal/mol, Ea = 87.8 ± 0.6 kcal/mol